Computed activation energies (gas phase, electronic energies; relative to separate molecules; closed-shell steps only; machine-learned potential)

Reactant: C=C(C)CC(C)C=C=O
Product: C[C@@H]1C[C@@]2(C)CC(=O)[C@@H]12
Barrier: 26 ± 1 kcal/mol

Reactant: C=C(C)CC(C)C=C=O
Product: C=C(C)[C@@H]1[C@@H](C)[C@H]1C=O
Barrier: 57 ± 2 kcal/mol

Reactant: C=C(C)CC(C)C=C=O
Product: C[C@@H]1COC#C[C@@H](C)C1
Barrier: 79 ± 1 kcal/mol


Reactant: C=C(N)C(=O)C(N)CBr
Product: N=C1C[C@@]1(O)[C@H](N)CBr
Barrier: 54 ± 1 kcal/mol

Reactant: C=C(N)C(=O)C(N)CBr
Product: C[C@@]1(N)N[C@H](CBr)C1=O
Barrier: 58 ± 1 kcal/mol

Reactant: C=C(N)C(=O)C(N)CBr
Product: C=C1N[C@@]1(O)[C@@H](N)CBr
Barrier: 63 ± 1 kcal/mol

Reactant: C=C(N)C(=O)C(N)CBr
Product: C=C(N)[C@@]1(O)N[C@@H]1CBr
Barrier: 63 ± 1 kcal/mol

Reactant: C=C(N)C(=O)C(N)CBr
Product: CC(=N)C(=O)C(N)CBr
Barrier: 71 ± 1 kcal/mol

Reactant: C=C(N)C(=O)C(N)CBr
Product: C=C(N)C(=O)C=N.CBr
Barrier: 105 ± 1 kcal/mol


Reactant: C[C@@H](S[SiH3])[C@@](C)(Cl)Br
Product: Br.C=C(Cl)C(C)S[SiH3]
Barrier: 47 ± 1 kcal/mol

Reactant: C[C@@H](S[SiH3])[C@@](C)(Cl)Br
Product: Br.C/C(Cl)=C(/C)S[SiH3]
Barrier: 48 ± 1 kcal/mol

Reactant: C[C@@H](S[SiH3])[C@@](C)(Cl)Br
Product: C=C(Br)C(C)S[SiH3].Cl
Barrier: 53 ± 1 kcal/mol

Reactant: C[C@@H](S[SiH3])[C@@](C)(Cl)Br
Product: C/C(Br)=C(\C)S[SiH3].Cl
Barrier: 57 ± 1 kcal/mol

Reactant: C[C@@H](S[SiH3])[C@@](C)(Cl)Br
Product: C=CC(C)(Cl)Br.[SiH3]S
Barrier: 66 ± 1 kcal/mol

Reactant: C[C@@H](S[SiH3])[C@@](C)(Cl)Br
Product: C[C@@H](S)[C@@](Cl)(Br)C[SiH3]
Barrier: 79 ± 1 kcal/mol


Reactant: CN1CC=CC(N)C1=O
Product: Cn1ccccc1=O.N
Barrier: 49 ± 1 kcal/mol

Reactant: CN1CC=CC(N)C1=O
Product: CN1CC=C[C@@H]2N[C@@]21O
Barrier: 58 ± 1 kcal/mol

Reactant: CN1CC=CC(N)C1=O
Product: CN([C]O)C/C=C\C=N
Barrier: 72 ± 1 kcal/mol

Reactant: CN1CC=CC(N)C1=O
Product: C[NH+]1CC=CC(N)=C1[O-]
Barrier: 75 ± 1 kcal/mol

Reactant: CN1CC=CC(N)C1=O
Product: C=C/C=C/N.CN=C=O
Barrier: 77 ± 1 kcal/mol

Reactant: CN1CC=CC(N)C1=O
Product: C=C[C@@H]1O/C(=N\C)[C@H]1N
Barrier: 79 ± 1 kcal/mol

Reactant: CN1CC=CC(N)C1=O
Product: CN1C[C@@H]2C[C@@H](N2)C1=O
Barrier: 81 ± 2 kcal/mol

Reactant: CN1CC=CC(N)C1=O
Product: C/N=C/C=C\C(N)C=O
Barrier: 88 ± 1 kcal/mol


Reactant: CC#C[SiH](OC)SC
Product: CO[SiH]1C=C(C)CS1
Barrier: 77 ± 2 kcal/mol

Reactant: CC#C[SiH](OC)SC
Product: CS[SiH]1C=C(C)CO1
Barrier: 78 ± 2 kcal/mol

Reactant: CC#C[SiH](OC)SC
Product: C.CC#C[Si](=S)OC
Barrier: 79 ± 1 kcal/mol

Reactant: CC#C[SiH](OC)SC
Product: C=O.CC=C=[SiH]SC
Barrier: 79 ± 1 kcal/mol

Reactant: CC#C[SiH](OC)SC
Product: C=O.CC#C[SiH2]SC
Barrier: 81 ± 1 kcal/mol

Reactant: CC#C[SiH](OC)SC
Product: CO[Si]1(SC)C=C1C
Barrier: 82 ± 2 kcal/mol

Reactant: CC#C[SiH](OC)SC
Product: C.CC#C[Si](=O)SC
Barrier: 85 ± 1 kcal/mol


Reactant: FCOC1(S)C=N1
Product: N=CC(=S)OCF
Barrier: 27 ± 2 kcal/mol

Reactant: FCOC1(S)C=N1
Product: [C-]#[N+]C(S)OCF
Barrier: 44 ± 1 kcal/mol

Reactant: FCOC1(S)C=N1
Product: O=CF.SC1=NC1
Barrier: 44 ± 1 kcal/mol

Reactant: FCOC1(S)C=N1
Product: OCF.S=C1C=N1
Barrier: 44 ± 1 kcal/mol

Reactant: FCOC1(S)C=N1
Product: C=NC(=S)OCF
Barrier: 48 ± 1 kcal/mol

Reactant: FCOC1(S)C=N1
Product: C=O.FC1N=C1S
Barrier: 49 ± 1 kcal/mol


Reactant: CC#CC1=CC1SCC
Product: CC#CC1=CC1.CC=S
Barrier: 37 ± 1 kcal/mol

Reactant: CC#CC1=CC1SCC
Product: CC#CC1C=C1.CC=S
Barrier: 44 ± 1 kcal/mol

Reactant: CC#CC1=CC1SCC
Product: C=C=C=C=CCSCC
Barrier: 69 ± 1 kcal/mol

Reactant: CC#CC1=CC1SCC
Product: CC=C=C1C=C1SCC
Barrier: 77 ± 1 kcal/mol


Reactant: CC(N)NC1(N)CN(C)C1
Product: C/C=N/C1(N)CN(C)C1.N
Barrier: 55 ± 1 kcal/mol

Reactant: CC(N)NC1(N)CN(C)C1
Product: C=CNC1(N)CN(C)C1.N
Barrier: 79 ± 1 kcal/mol


Reactant: C=C/C(O)=C(/C)CNC
Product: CC1=C(O)C(C)N(C)C1
Barrier: 53 ± 1 kcal/mol

Reactant: C=C/C(O)=C(/C)CNC
Product: CNC[C@@]1(C)C(=O)[C@@H]1C
Barrier: 54 ± 1 kcal/mol

Reactant: C=C/C(O)=C(/C)CNC
Product: C=CC(O)C(=C)C.C=N
Barrier: 57 ± 1 kcal/mol


Reactant: C[C@@H]1CC[C@H]2C=NC[C@@H]12
Product: C[C@@H]1CC[C@H]2C=[NH+][CH-][C@@H]12
Barrier: 76 ± 1 kcal/mol

Reactant: C[C@@H]1CC[C@H]2C=NC[C@@H]12
Product: C=C[C@@H](C)[C@H]1C=CNC1
Barrier: 78 ± 1 kcal/mol

Reactant: C[C@@H]1CC[C@H]2C=NC[C@@H]12
Product: C=N/C=C1/CCC(C)C1
Barrier: 92 ± 1 kcal/mol


Reactant: N[C@@H]1[C@H]2ON1[C@H]2F
Product: N/C=N/C(F)C=O
Barrier: 24 ± 2 kcal/mol

Reactant: N[C@@H]1[C@H]2ON1[C@H]2F
Product: N/C=C/C(F)N=O
Barrier: 31 ± 1 kcal/mol


Reactant: FCC1=NNC1.O/C=C1/[C]O1
Product: O/C=C1\OC1N1CC(CF)=N1
Barrier: 16 ± 1 kcal/mol